Lowest calculated barriers found (gas phase, electronic energies; products apart; closed-shell steps only; ±2 kJ/mol)

reactant: C#CC=[N+]=N[BH2-]C
product: C#CC/N=N/BC
barrier: 81 kJ/mol
reaction energy: -141 kJ/mol

---

reactant: C[C@H](Cl)[C@H](C)CCO
product: C/C=C(\C)CCO.Cl
barrier: 216 kJ/mol
reaction energy: +72 kJ/mol

reactant: C[C@H](Cl)[C@H](C)CCO
product: C=CC(C)CCO.Cl
barrier: 226 kJ/mol
reaction energy: +88 kJ/mol

reactant: C[C@H](Cl)[C@H](C)CCO
product: C=C[C@@H](C)[C@H](C)Cl.O
barrier: 301 kJ/mol
reaction energy: +48 kJ/mol

reactant: C[C@H](Cl)[C@H](C)CCO
product: C=O.CC(C)C(C)Cl
barrier: 391 kJ/mol
reaction energy: +75 kJ/mol

reactant: C[C@H](Cl)[C@H](C)CCO
product: C[C@@H]1CCC[C@@H]1Cl.O
barrier: 438 kJ/mol
reaction energy: -18 kJ/mol

---

reactant: OCC1=CCCCCC1
product: O=CC1CCCCCC1
barrier: 273 kJ/mol
reaction energy: -32 kJ/mol

reactant: OCC1=CCCCCC1
product: C1=CCCCCC1.C=O
barrier: 363 kJ/mol
reaction energy: +90 kJ/mol

---

reactant: O=C1O[C@H](O)CO[C@@H](Cl)S1
product: O=CCOC(Cl)SC(=O)O
barrier: 165 kJ/mol
reaction energy: -13 kJ/mol

reactant: O=C1O[C@H](O)CO[C@@H](Cl)S1
product: O=COC(O)COC(=S)Cl
barrier: 326 kJ/mol
reaction energy: -2 kJ/mol